Calculated reaction energies (electronic energies, gas phase; products apart; ±0.3 kcal/mol)

reaction, reaction energy (kcal/mol)
C/C=C/OCCCC>>C=CCC.CCC=O,7.8
C/C=C/OCCCC>>C=CC.CCCC=O,7.8